Easiest computed reactions found for C[Si](C)(C)CN=C=S, by partner (electronic energies, gas phase; reactants and products apart; closed-shell steps only)

barrier and reaction energy in kcal/mol
hydroxyborane → C[Si](C)(C)CN(BO)C=S   14.7 ± 0.7   -44.4 ± 0.7
hydrogen bromide → C[Si](C)(C)CNC(=S)Br   19.0 ± 0.6   -8.8 ± 0.7
vinyl alcohol → C[Si](C)(C)CNC(=S)CC=O   21.8 ± 0.8   -23.6 ± 0.8
phosphaethene → CPC(=S)/N=C\[Si](C)(C)C   24.8 ± 0.7   -12.9 ± 0.7
ethanol → CCO/C(S)=N\C[Si](C)(C)C   37.5 ± 0.8   -1.2 ± 0.8
boron trifluoride → C[Si](C)(C)C/N=C(\F)SB(F)F   39.7 ± 0.8   27.1 ± 0.8
hydroxylamine → C[Si](C)(C)C/N=C(/S)ON   42.2 ± 0.7   5.0 ± 0.7
water → C[Si](C)(C)CNC(O)=S   43.0 ± 0.6   -15.4 ± 0.6
nitrone → C=[N+](C)[S-].C[Si](C)(C)CN=C=O   43.2 ± 2.2   -24.3 ± 0.8
isoprene → C=CC(=C)CS/C=N\C[Si](C)(C)C   47.1 ± 0.9   1.0 ± 0.9